Easiest reactions found, calculated (gas phase, electronic energies; reactants and products apart; from a machine-learned potential)

C=NCOc1ccccc1.C=[N+](C)[O-]
1. C[N+](C)([O-])C/N=C\Oc1ccccc1; barrier 38.6 ± 2.2 kcal/mol   energy change -9.5 ± 1.0 kcal/mol  (addition)
CC(=O)O.CC/C=N/C
1. CCC(NC)OC(C)=O; barrier 7.5 ± 0.6 kcal/mol   energy change -13.6 ± 0.6 kcal/mol  (addition)
2. C/C=C/N(C)C(C)(O)O; barrier 38.3 ± 0.6 kcal/mol   energy change 5.2 ± 0.6 kcal/mol  (addition)
3. C=N[C@H](CC)O[C@H](C)O; barrier 50.6 ± 0.6 kcal/mol   energy change 11.3 ± 0.6 kcal/mol  (addition)
4. C=N[C@H](CC)O[C@@H](C)O; barrier 51.4 ± 0.6 kcal/mol   energy change 11.3 ± 0.6 kcal/mol  (addition)
5. C.C/N=C/C(C)C(=O)O; barrier 98.3 ± 0.7 kcal/mol   energy change -1.5 ± 0.6 kcal/mol
COC/C([SiH3])=N/C(C)C
1. C=C=NC(C)C.CO[SiH3]; barrier 49.5 ± 0.6 kcal/mol   energy change -4.5 ± 0.6 kcal/mol
2. C=C([SiH3])NC(C)C.C=O; barrier 50.5 ± 0.7 kcal/mol   energy change 9.6 ± 0.6 kcal/mol  (loss of formaldehyde)
3. CO/C=C(\[SiH3])NC(C)C; barrier 62.8 ± 0.6 kcal/mol   energy change 0.6 ± 0.6 kcal/mol  ([1,3] hydrogen shift)
4. COCC1=NC(C)C[SiH2]1.[H][H]; barrier 77.5 ± 0.6 kcal/mol   energy change 9.6 ± 0.6 kcal/mol  (loss of hydrogen)
5. C.C/C=N/C(=[SiH2])COC; barrier 83.0 ± 0.6 kcal/mol   energy change 35.1 ± 0.6 kcal/mol  (loss of methane)